Computed barriers for different R in [R]CC=O (loss of hydrogen) (gas phase, no zero-point energy; products apart; closed-shell steps only; lowest routes found; from a machine-learned potential)

R = aminomethyl: NCCC=O → NCC=C=O.[H][H]

R,barrier / kJ/mol,reaction energy / kJ/mol
methylthio,326 ± 2,+146 ± 2
methyl,340 ± 1,+152 ± 1
isopropyl,340 ± 1,+148 ± 1
trifluoromethoxy,342 ± 2,+199 ± 2
aminomethyl,348 ± 1,+153 ± 1
tert-butyl,356 ± 1,+144 ± 1
H,358 ± 1,+146 ± 1
fluoromethyl,360 ± 2,+145 ± 1
trifluoromethyl,366 ± 2,+150 ± 2
difluoromethyl,368 ± 2,+149 ± 2